Isomers, calculated energies in kcal/mol (electronic energies, gas phase; best shapes found)

C[C@]1(N)C=CCC[C@H]1N  0.0
C[C@@]1(N)[C@H]2CCC[C@@H]1N2  15.1 ± 0.6
C=CCCC(N)C(C)=N  16.2 ± 0.6
CC/C=C\C(C)(N)C=N  19.4 ± 0.6
C[C@]1([NH3+])[C-]=CCC[C@H]1N  65.2 ± 0.6

CC(=O)OC(CC(C)(C)C)C(C)=O  0.0
C=C1O[C@](C)(O)O[C@H]1CC(C)(C)C  17.4 ± 0.5
C=C(O)OC(CC(C)(C)C)C(C)=O  27.8 ± 0.5

C/C=C/CC(Br)C=C=C=S  0.0
CC[C@H]1C[C@H](Br)C1=C=C=S  1.6 ± 0.7
C/C=C/CC(Br)C#CC=S  3.3 ± 0.7

C=C(O)C(O)=[OH+]  0.0
CC(=O)C(O)=[OH+]  2.0 ± 0.3
CC(=[OH+])C(=O)O  2.2 ± 0.3
CC(=O)C(=O)[OH2+]  21.1 ± 0.3

CCC#CC(=O)OC#CC=N  0.0
CCC#CC(=O)O/C=C1C=N\1  10.2 ± 0.8
CC=C=C=C(O)OC#CC=N  28.9 ± 0.8

CCCC(C)(Cl)NC=S  0.0
CCCC(N)(Cl)CC=S  9.2 ± 0.6
CCC[C@]1(Cl)C[C@@H](S)N1  17.3 ± 0.6

CC(=[OH+])C(C)C  0.0
CC(C)=C(C)[OH2+]  23.7 ± 0.2
C=C([OH2+])C(C)C  29.8 ± 0.2
C[C@H]1C[C@@]1(C)[OH2+]  31.7 ± 0.2

OCC1C=CC([SiH3])=[NH+]1  0.0
OCC1C=[NH+]C([SiH3])=C1  7.9 ± 0.6
[SiH3]C1=[NH+][C@H]2OC[C@H]2C1  16.6 ± 0.6
[OH2+]CC1C=NC([SiH3])=C1  46.9 ± 0.6

CC(=O)OC(C)c1ccc(F)cc1  0.0
C/C=C1\C=CC(F)=CC1OC(C)=O  30.4 ± 0.9
C=C1O[C@H](C)C2=CC=C(F)[C@H](C2)O1  69.8 ± 0.9

N=C(Cl)CCl  0.0
N/C(Cl)=C/Cl  7.6 ± 0.3
ClC1(Cl)CN1  24.5 ± 0.3
ClC/C=N\Cl  26.2 ± 0.4